Loss of hydrogen: 12 computed examples (electronic energies, gas phase; products apart; closed-shell steps only)

barrier, reaction energy in kcal/mol
C[BH-]1C[NH2+]1 | CB1CN1.[H][H] | 49.3 ± 0.5 | +26.7 ± 0.3
CC(N)(C[SiH3])SN | CC1(N)C[SiH2]NS1.[H][H] | 58.2 ± 0.5 | +1.1 ± 0.5
NC#CC[SiH3] | N=C=C1C[SiH2]1.[H][H] | 60.0 ± 0.3 | +33.9 ± 0.3
CC#CCOC | C=C=C=COC.[H][H] | 81.5 ± 0.3 | +40.3 ± 0.2
ClC#CCCc1ccccc1 | ClC1=C=CCc2ccccc21.[H][H] | 83.7 ± 0.8 | +49.2 ± 0.8
NC(N)=C1CN1 | N=C(N)C1=CN1.[H][H] | 84.8 ± 0.4 | +51.6 ± 0.4
CCC#CCC | CC=C=C=CC.[H][H] | 85.3 ± 0.2 | +43.3 ± 0.3
CC#CO | C=C=C=O.[H][H] | 85.4 ± 0.2 | +23.7 ± 0.2
CC1=C(N)CO[SiH](N)C1 | CC1=C[SiH](N)OCC1=N.[H][H] | 87.4 ± 0.6 | +27.9 ± 0.6
CC#CC(F)F | C=C=C=C(F)F.[H][H] | 88.3 ± 0.4 | +51.2 ± 0.4
CC#CN | C=C=C=N.[H][H] | 90.6 ± 0.3 | +39.9 ± 0.3
CC#CCCO | C=C=C=CCO.[H][H] | 91.2 ± 0.2 | +48.2 ± 0.2